Calculated reactions, lowest barriers found (gas phase, electronic energies; products apart, ions in contact; from a machine-learned potential)

# C#CN(S)C1(Br)CN1CC
  C=C=[N+]([S-])C1(Br)CN1CC   energy change 5.2 ± 0.7 kcal/mol, barrier 44.8 ± 0.7 kcal/mol  ([1,4] hydrogen shift)
  CC/N=C(/Br)CC=C=NS   energy change -36.8 ± 0.7 kcal/mol, barrier 54.5 ± 0.8 kcal/mol
  C#CN(S)C1=C[NH+]1CC.[Br-]   energy change 42.6 ± 0.9 kcal/mol, barrier 59.0 ± 0.8 kcal/mol  (loss of bromide)
  C=C=NS.CCN1C=C1Br   energy change 47.6 ± 0.7 kcal/mol, barrier 71.9 ± 0.7 kcal/mol
  C#C[NH+](S)C1(Br)[CH-]N1CC   energy change 88.5 ± 0.7 kcal/mol, barrier 89.1 ± 0.7 kcal/mol  ([1,3] hydrogen shift)

# CCC/N=C(/O)CC(C)C
  CCCNC(=O)CC(C)C   energy change -14.0 ± 0.7 kcal/mol, barrier 34.8 ± 0.7 kcal/mol  ([1,3] hydrogen shift)

# CCC(C)(C=N)CO
  C=O.CC/C(C)=C/N   energy change 23.0 ± 0.6 kcal/mol, barrier 35.8 ± 0.6 kcal/mol  (loss of formaldehyde)
  CC[C@@]1(C)CO[C@H]1N   energy change 7.5 ± 0.6 kcal/mol, barrier 55.5 ± 0.6 kcal/mol
  CCCC(C)(O)C=N   energy change -2.8 ± 0.6 kcal/mol, barrier 104.8 ± 0.6 kcal/mol
  C#N.CCC(C)CO   energy change 12.6 ± 0.6 kcal/mol, barrier 104.8 ± 0.6 kcal/mol  (loss of hydrogen cyanide)

# C[C@@H](O)[C@]1(C)CC1=C=C(O)Cl
  C[C@@H](O)[C@]1(C)CC1=C=C=O.Cl   energy change 7.2 ± 0.8 kcal/mol, barrier 38.0 ± 0.8 kcal/mol  (loss of hydrogen chloride)
  C/C(O)=C(\C)CC=C=C(O)Cl   energy change -16.8 ± 0.8 kcal/mol, barrier 59.5 ± 2.1 kcal/mol
  C[C@H]1OC([C@@H](O)Cl)=C2C[C@]21C   energy change -4.0 ± 0.8 kcal/mol, barrier 63.8 ± 0.8 kcal/mol
  CC1CC1=C=C(O)Cl.CC=O   energy change 16.9 ± 0.8 kcal/mol, barrier 86.3 ± 0.8 kcal/mol  (loss of acetaldehyde)

# CC1CO/C1=N\O
  CC1CC(=O)N1O   energy change -14.9 ± 0.5 kcal/mol, barrier 52.4 ± 0.5 kcal/mol
  C=CC.O=C=NO   energy change 12.9 ± 0.5 kcal/mol, barrier 55.3 ± 0.5 kcal/mol  (retro-[2+2] cycloaddition)